Calculated barriers (gas phase, electronic energies; from a machine-learned potential)

Reactant: C=C/C=C/OCC(=C)Br
Product: C=CC(C=O)CC(=C)Br
Barrier: 33.6 ± 0.6 kcal/mol

Reactant: C=C/C=C/OCC(=C)Br
Product: C=C(Br)COC1C=CC1
Barrier: 41.0 ± 0.6 kcal/mol

Reactant: C=C/C=C/OCC(=C)Br
Product: C=C(Br)[C@H]1O[C@@H]1/C=C\C
Barrier: 75.1 ± 0.7 kcal/mol

Reactant: C=C/C=C/OCC(=C)Br
Product: C=CC1C=C(Br)COC1
Barrier: 108.6 ± 2.1 kcal/mol